Calculated relative energies of isomers, kJ/mol (gas phase, no zero-point energy; best shapes found; ±3 kJ/mol)

isomer,energy
C=CCCc1cccc(C(C)=O)c1,0
CC(=O)C1=C[C@H]2C=C3CC[C@H]2C[C@@H]31,234
C=C1CCC2=CC1C=C(C(C)=O)C2,260

isomer,energy
C=C(C)C1=C(O)C(=O)C(S)N1,0
CC1=C2N[C@H](S)C(=O)[C@@]2(O)C1,147
C[C@@H]1C[C@@]23O[C@@]12N[C@H](S)C3=O,178
CC1=C2[NH2+][C@H]([S-])C(=O)[C@@]2(O)C1,216